Calculated reactions, lowest barriers found (electronic energies, gas phase; closed-shell steps only)

reactant: CS(=O)C[OH+][B-](F)(F)F
product: [CH2-][S+](O)C[OH+][B-](F)(F)F
barrier: 232 ± 3 kJ/mol
reaction energy: 126 ± 3 kJ/mol

reactant: CS(=O)C[OH+][B-](F)(F)F
product: C[O+](CSO)[B-](F)(F)F
barrier: 348 ± 9 kJ/mol
reaction energy: 22 ± 3 kJ/mol